Lowest calculated barriers found (gas phase, no zero-point energy; relative to the pair in contact; products in contact; machine-learned potential, ±0.8 kcal/mol)

reactant: FC(F)(F)O/C=C/CCl.[Br-]
product: FC(F)(F)O/C=C/CBr.[Cl-]
barrier: 20.8 kcal/mol
reaction energy: 4.2 kcal/mol

reactant: FC(F)(F)O/C=C/CCl.[Br-]
product: C=CC(Br)OC(F)(F)F.[Cl-]
barrier: 27.0 kcal/mol
reaction energy: 8.3 kcal/mol

reactant: FC(F)(F)O/C=C/CCl.[Br-]
product: C=C=COC(F)(F)F.Cl.[Br-]
barrier: 46.4 kcal/mol
reaction energy: 21.8 kcal/mol

reactant: FC(F)(F)O/C=C/CCl.[Br-]
product: F[C-](F)F.O=CC(Br)CCl
barrier: 83.8 kcal/mol
reaction energy: 59.0 kcal/mol

reactant: Cc1ccc(/C=C\CCl)cc1.[Br-]
product: C=CC(Br)c1ccc(C)cc1.[Cl-]
barrier: 23.8 kcal/mol
reaction energy: 12.0 kcal/mol

reactant: ClC/C=C/c1cccs1.[Br-]
product: BrC/C=C/c1cccs1.[Cl-]
barrier: 16.6 kcal/mol
reaction energy: 5.4 kcal/mol

reactant: ClC/C=C/c1cccs1.[Br-]
product: C=CC(Br)c1cccs1.[Cl-]
barrier: 25.8 kcal/mol
reaction energy: 7.0 kcal/mol

reactant: ClC/C=C/c1cccs1.[Br-]
product: C=C/C=C1/SC=CC1Br.[Cl-]
barrier: 32.1 kcal/mol
reaction energy: 23.6 kcal/mol

reactant: ClC/C=C/c1cccs1.[Br-]
product: [S-]/C=C\C=C=CC(Br)CCl
barrier: 58.0 kcal/mol
reaction energy: 52.9 kcal/mol

reactant: CC/C=C\CCl.[Br-]
product: CC/C=C\CBr.[Cl-]
barrier: 16.1 kcal/mol
reaction energy: 6.1 kcal/mol

reactant: CC/C=C\CCl.[Br-]
product: C=CC(Br)CC.[Cl-]
barrier: 22.0 kcal/mol
reaction energy: 5.9 kcal/mol